Isomers, calculated energies in kcal/mol (gas phase, electronic energies; best shapes found; ±0.6 kcal/mol)

COCCC(F)OC < COCC(F)COC < C[O+](C)CC(F)C[O-]
0.0, 9.3, 80.5